Calculated reactions, lowest barriers found (gas phase, electronic energies; from a machine-learned potential, ±0.4 kcal/mol)

{"reactant": "CC#CC#CC1=CC(O)C1", "reactions_kcal_mol": [{"product": "C=C(C#CC#CC)/C=C/O", "barrier": 27.2, "reaction_energy": -11.1, "type": "ring opening"}, {"product": "C=C(C#CC#CC)CC=O", "barrier": 74.6, "reaction_energy": -14.5}, {"product": "CC#CC#C/C(C)=C/C=O", "barrier": 77.5, "reaction_energy": -18.5}]}